Isomers by computed energy, kJ/mol (gas phase, electronic energies; best shapes found; ±3 kJ/mol)

| isomer | energy |
|---|---|
| C=CN1C(=O)CC(=O)NC1=O | 0 |
| C=CN1C(=O)CC(O)=NC1=O | 58 |
| C=CNC(=O)CC(=O)N=C=O | 69 |
| C=CN1C(=O)CC(=O)N=C1O | 80 |
| C/C=N/C(=O)CC(=O)N=C=O | 99 |
| C=CNC(=O)NC(=O)C=C=O | 136 |
| C=CN(C(=N)O)C(=O)C=C=O | 197 |